Calculated barriers (gas phase, no zero-point energy; relative to separate molecules; machine-learned potential, ±0.6 kcal/mol)

C=CNC(C=C)CCl

| product | barrier (kcal/mol) | kind |
|---|---|---|
| N=CCC/C=C/CCl | 35.2 | [3,3] sigmatropic shift |
| N=CCC/C=C\CCl | 36.3 | [3,3] sigmatropic shift |
| C/C=C\CCl.C=C=N | 63.1 |  |
| C=CC(CCl)/N=C/C | 65.7 | [1,3] hydrogen shift |
| C=C/C=C/Cl.C=CN | 75.7 |  |

C#CCC(=C)Cl.C=CC(=S)NN

| product | barrier (kcal/mol) | kind |
|---|---|---|
| C=C(Cl)CC1=CCC=C(NN)S1 | 25.0 | [4+2] cycloaddition |
| C=C(Cl)CC1=CSC(NN)=CC1 | 27.7 | [4+2] cycloaddition |
| C=C(Cl)C=C=CC(C)C(=S)NN | 33.5 | addition |
| C#CCC(C)(Cl)S/C(C=C)=N\N | 38.3 | addition |